Easiest reactions found, calculated (gas phase, no zero-point energy; reactants and products apart; closed-shell steps only; machine-learned potential)

product, barrier, reaction energy (kcal/mol)

CCC(=C=C(C)O)OCS
C=S.CCC(=O)/C=C(/C)O	19.8 ± 0.7	-19.1 ± 0.7
C=S.CCC(O)=C=C(C)O	45.3 ± 0.7	19.5 ± 0.7
CCC#CC(C)O.O=CS	47.6 ± 0.7	8.6 ± 0.7
CCC1=C(C(C)O)SCO1	60.5 ± 0.7	-26.1 ± 0.7
C=C=C=C(CC)OCS.O	80.5 ± 0.7	25.4 ± 0.7  (loss of water)


SC1C=NC[SiH2]1
C1=C[SiH2]C=N1.S	52.5 ± 0.4	20.6 ± 0.4  (loss of hydrogen sulfide)
C1=NC[Si@H]2S[C@@H]12.[H][H]	60.5 ± 0.4	17.9 ± 0.4  (loss of hydrogen)
S[SiH]1CC=NC1	65.5 ± 0.4	-28.4 ± 0.4
SC12CN1C[SiH2]2	68.3 ± 2.1	33.8 ± 0.4
[C-]#[N+]C[SiH2]CS	73.1 ± 0.4	12.9 ± 0.4
C1=NC[SiH2]CS1	74.6 ± 0.4	-4.7 ± 0.4


CO[C@H](O)[C@@H](C)SN
CC(C=O)SN.CO	48.5 ± 0.6	17.0 ± 0.6  (loss of methanol)
CO/C=C(/C)SN.O	71.0 ± 0.6	21.6 ± 0.6  (loss of water)
CCSN.COC=O	84.9 ± 0.6	4.8 ± 0.6


O=C(Br)C(Cl)CO
Br.O=C1OCC1Cl	38.8 ± 0.5	14.6 ± 0.5  (loss of hydrogen bromide)
Br.O=C=C(Cl)CO	45.3 ± 0.5	34.3 ± 0.5  (loss of hydrogen bromide)
C=O.O/C(Br)=C/Cl	46.4 ± 0.5	39.9 ± 0.5  (loss of formaldehyde)
C=O.O/C(Br)=C\Cl	48.3 ± 0.5	37.2 ± 0.5  (loss of formaldehyde)
O[C@]1(Br)OC[C@@H]1Cl	58.8 ± 0.5	18.7 ± 0.5
O[C@]1(Br)OC[C@H]1Cl	59.1 ± 0.5	17.6 ± 0.5
Cl.O=C(Br)/C=C/O	66.5 ± 0.5	7.4 ± 0.5  (loss of hydrogen chloride)
O=C(Br)C(O)CCl	67.2 ± 0.5	-1.8 ± 0.5


CN/C(C)=C(\N)CC(F)NN
CN/C(C)=C(\N)C/C=[NH+]/[NH-].F	31.1 ± 0.8	33.4 ± 0.8  (loss of hydrogen fluoride)
C.CN=C=C(N)CC(F)NN	108.8 ± 2.2	28.8 ± 0.8  (loss of methane)


CS/C(N)=C/S.Cl[C@]12N=C[C@H]1N2
CS[C@](N)(C=S)[C@H]1N[C@]2(Cl)N[C@H]12	6.8 ± 0.9	-31.3 ± 0.8  (addition)
CS/C(N)=C/SC1CNC(Cl)=N1	39.5 ± 0.8	-81.9 ± 0.8


CC(C)C(Cl)C(=N)N
CC(C)=CC(=N)N.Cl	60.7 ± 0.6	16.1 ± 0.6  (loss of hydrogen chloride)
CC(C)C(Cl)=C(N)N	61.9 ± 0.6	8.6 ± 0.6  ([1,3] hydrogen shift)
C=CC.NC(N)=CCl	64.1 ± 0.6	34.7 ± 0.6  (loss of propene)
CC(C)C(Cl)C#N.N	65.4 ± 0.6	13.6 ± 0.6  (loss of ammonia)
C[C@@H](C(=N)N)[C@H](C)Cl	72.9 ± 0.6	-0.6 ± 0.6
CC(C)/C(Cl)=C(/[NH-])[NH3+]	76.6 ± 0.6	54.1 ± 0.6  ([1,3] hydrogen shift)
CC(C)CCl.N=C=N	96.5 ± 0.6	22.8 ± 0.6
CC(C)CCl.N#CN	106.3 ± 0.6	19.3 ± 0.6


CSC(C)(O)CCS
CC(=O)CCS.CS	48.2 ± 0.6	10.5 ± 0.6  (loss of methanethiol)
C/C(O)=C/CS.CS	63.6 ± 0.6	20.0 ± 0.6  (loss of methanethiol)
C=C(O)CCS.CS	64.2 ± 0.6	22.3 ± 0.6  (loss of methanethiol)
C=C(CCS)SC.O	68.2 ± 0.6	15.3 ± 0.6  (loss of water)
CS/C(C)=C/CS.O	73.2 ± 0.6	16.2 ± 0.6  (loss of water)
C=CC(C)(O)SC.S	77.3 ± 0.6	23.6 ± 0.6  (loss of hydrogen sulfide)
C.CSC(=O)CCS	86.3 ± 0.6	1.1 ± 0.6  (loss of methane)
CCS.CSC(C)=O	88.3 ± 0.6	3.8 ± 0.6
C=S.CSC(C)(C)O	89.3 ± 2.1	26.6 ± 0.6